Lowest calculated barriers found (gas phase, no zero-point energy; reactants and products apart; closed-shell steps only; machine-learned potential, ±0.6 kcal/mol)

**C=NCC(=N)F.C[C@@H]1BS[C@@H]1F**
→ C=N[C@H](BS[C@H](F)CC)C(=N)F: energy change -18.8 kcal/mol, Ea = 41.2 kcal/mol


**O=C(CNCO)C1=CCC1**
→ C=CC(=C)C(=O)CNCO: energy change -4.7 kcal/mol, Ea = 38.3 kcal/mol
→ C=O.NCC(=O)C1=CCC1: energy change 18.5 kcal/mol, Ea = 42.2 kcal/mol
→ O=CNCC(O)=C1CCC1: energy change -19.0 kcal/mol, Ea = 47.2 kcal/mol
→ C=NCC(=O)C1=CCC1.O: energy change 13.7 kcal/mol, Ea = 58.3 kcal/mol


**C=CNC(=C)C(C)N**
→ C=C(/N=C/C)C(C)N: energy change -2.8 kcal/mol, Ea = 65.5 kcal/mol
→ C=C/N=C(/C)C(C)N: energy change 0.5 kcal/mol, Ea = 65.5 kcal/mol
→ C#CC(C)N.CC=N: energy change 34.9 kcal/mol, Ea = 71.6 kcal/mol
→ C=CNC(=C)C=C.N: energy change 15.4 kcal/mol, Ea = 76.7 kcal/mol
→ CC(N)C1=NCCC1: energy change -19.8 kcal/mol, Ea = 77.6 kcal/mol
→ C=C1N[C@@H](C)N[C@H]1C: energy change -12.9 kcal/mol, Ea = 80.7 kcal/mol